Isomers, calculated energies in kcal/mol (electronic energies, gas phase; best shapes found; from a machine-learned potential, ±0.6 kcal/mol)

O[C@@]12CN[C@@H](COC1)C2  0.0
COCC1(O)CC=NC1  8.1
C/C=N\CC(=O)COC  19.8
C=NCCC(=O)COC  20.8
C/N=C\CC(=O)COC  21.2
C=CNCC(=O)COC  21.7
COC[C@@]12CN[C@@H](C1)O2  34.4

---

C=C(F)[C@@](C)(N)[C@@H](C)[SiH3]  0.0
C[C@@H]([SiH3])[C@]1(C)N[C@@]1(C)F  6.0
C[C@@H]([SiH3])[C@]1(C)N[C@]1(C)F  6.2

---

NCC1(F)C=CCC1=C=O  0.0
O=C=C1CC[C@@H]2NC[C@]12F  13.1
C=N[C@H]1CC[C@@H]2C(=O)[C@@]12F  70.1

---

C=CC(=C)C(C)=N  0.0
C=C=C/C=C(/C)N  11.4
C=C=C/C=C(\C)N  13.2
C=C1C=CC1(C)N  14.8
CC1=C[C@@H]2N[C@]12C  36.5